Calculated reactions (gas phase, no zero-point energy; ±0.03 eV)

C[C:1](C)=C(S)[CH:2]1C(=[O:4])[O:3]1>>C[C:1]1(C)C(S)=[CH:2]C(=[O:3])[O:4]1
broken C2–O3; formed C1–O4
energy change -1.83 eV   Ea = 1.30 eV

C[C:1](C)=C(S)[CH:2]1O[C:3]1=O>>C[C:1]1(C)C(S)=[CH:2]O[C:3]1=O
broken C2–C3; formed C1–C3
energy change -1.45 eV   Ea = 2.27 eV